[R]C(O)C(O)C=O (loss of formaldehyde): computed barriers against R (gas phase, no zero-point energy; products apart; closed-shell steps only; lowest routes found)

R = methoxycarbonyl: COC(=O)[C@H](O)[C@@H](O)C=O → C=O.COC(=O)C(O)C=O

| R | barrier (kcal/mol) | reaction energy (kcal/mol) |
|---|---|---|
| 2-oxopropyl | 107.1 ± 0.5 | 24.5 ± 0.4 |
| chloromethyl | 107.4 ± 0.6 | 24.4 ± 0.6 |
| methoxycarbonyl | 108.0 ± 0.4 | 26.0 ± 0.4 |
| 4-chlorophenyl | 108.8 ± 0.9 | 22.9 ± 0.9 |
| hydroxy | 111.4 ± 0.3 | 25.2 ± 0.3 |